Calculated reactions, lowest barriers found (gas phase, no zero-point energy)

reaction, barrier, reaction energy (kJ/mol)
CC1NSN=C1O >> CC1NSNC1=O  186 ± 2  -16 ± 2
CC1NSN=C1O >> CC(=N)C(O)N=S  278 ± 2  122 ± 9
CC1NSN=C1O >> C=C/C(O)=N\SN  310 ± 2  45 ± 2
CC1NSN=C1O >> C/C=N/S/N=C/O  327 ± 2  55 ± 2
CC1NSN=C1O >> CCNSN=C=O  345 ± 2  1 ± 2